Calculated barriers (electronic energies, gas phase; closed-shell steps only)

product, barrier (kJ/mol)

Start: N[C@@]1(S)C(=O)[C@@H]2O[C@@H]21
N/C(S)=C/OC=C=O	132 ± 2
NC(=S)C(=O)C1[CH-][OH+]1	196 ± 2
N[C@@]12S[C@]1(O)[C@@H]1O[C@@H]12	199 ± 2
NC(=S)[C@H]1O[C@H]1C=O	205 ± 9
N=C1C(=O)[C@@H]2O[C@H]12.S	222 ± 3
N/C(S)=C/C=O.[C-]#[O+]	226 ± 9

Start: CC(C)(C)OC1=[NH+]C(=O)C(C(F)(F)F)=C1
CC(C)(C)/[O+]=C(\C=C\C(F)(F)F)N=C=O	453 ± 5